Easiest computed reactions found for C/N=C/C(F)F, by partner (electronic energies, gas phase; reactants and products apart; ±0.7 kcal/mol)

barrier and reaction energy in kcal/mol
phosphaethene → C=NC(PC)C(F)F   16.7   -27.6
methylenetrimethylphosphorane → C=NC(C(F)F)P(C)(C)(C)C   18.7   1.1
cyclopentadiene → CN1[C@@H]2C=C[C@@H](C2)[C@H]1C(F)F   20.4   -20.4
2-methoxybutadiene → C=C[C@@](C)(OC)[C@@H](N=C)C(F)F   37.5   -15.1
hydroxylamine → CNC(ON)C(F)F   37.8   -14.2
hydrogen bromide → C/N=C/C(F)Br.F   48.2   -0.4